Isomers by computed energy, eV (gas phase, electronic energies; best shapes found; ±0.03 eV)

CC#C[C@@H]1C=CC(=O)O[C@H]1Cl  0.00
CC#CC(/C=C\C(=O)O)=C/Cl  0.28
CC#C/C(=C/C=C=O)C(O)Cl  0.93

CC(N)/C=C/NC=S  0.00
C[C@@H](N)[C@H]1[C]NCS1  1.13
CC(N)C#CNCS  1.51
CC1[NH2+]/C1=C\[N-]CS  2.76
CC(N)C#C[NH2+]C[S-]  2.96

Cc1cc(S)n(C)c1C  0.00
CC1=C(C)C(C)C(S)=N1  0.19
CC1=CC(C)(S)N=C1C  0.20
Cc1cc(C)n(S)c1C  0.28
CC1=C(C)[C@@H]2S[C@]2(C)N1  0.31

CC1(C)CCOC(N)=C1S  0.00
CC1(C)CCOC(N)C1=S  0.38
CC(C)(CC=O)/C(S)=C/N  0.49
CC(C)(CC=O)/C(S)=C\N  0.69
CC(C)(CCO)C(=S)C=N  0.95
CC1(C)CCO[C@@H]2N[C@@]21S  1.01

N=C1NCNC1N  0.00
C=NNC(=N)CN  1.17
N/C=C1/NCNN1  1.45
C=N/C(=C/N)NN  1.88

COBC(C)C(=O)F  0.00
COBC(=O)C(C)F  0.98
COB/C(O)=C(/C)F  1.13
COB=C(O)C(C)F  2.52